Computed reactions and their energies (gas phase, no zero-point energy; reactants and products apart; closed-shell steps only; from a machine-learned potential, ±0.7 kcal/mol)

Start: CC1=CN1[C@@]1(N)C[C@H](C)C1
→ CC1=NC1.CC1CC(=N)C1: ΔE = -15.2 kcal/mol
→ CC1C=N1.CC1CC(=N)C1: ΔE = -10.1 kcal/mol
→ CC1C=C(N)C1.CC1C=N1: ΔE = -5.5 kcal/mol
→ CC1=CN1C(=N)CC(C)C: ΔE = -13.4 kcal/mol

---

Start: C=NC1=C(O)C1.CCC1=C(C)N(C)O1
→ CC[C@]12CN=C3C[C@]3(O)[C@@]1(C)N(C)O2: ΔE = -47.5 kcal/mol  ([4+2] cycloaddition)

---

Start: FC(Cl)C#CBr.O=C=CC1NO1
→ N=CC=C=O.O=C=C(Br)C(F)Cl: ΔE = -74.0 kcal/mol
→ F[C@H](Cl)/C(=C\Br)OC#C[C@H]1NO1: ΔE = 1.0 kcal/mol  (addition)